Computed reactions, easiest found (electronic energies, gas phase; products apart; ±0.6 kcal/mol)

# NCC(=O)C(=O)CO

| product | reaction energy (kcal/mol) | barrier (kcal/mol) | kind |
|---|---|---|---|
| O=C1CNC1(O)CO | +12.3 | 49.4 |  |
| NCC1(O)OCC1=O | +11.3 | 52.6 |  |
| C=O.NCC(O)=C=O | +43.5 | 53.7 | loss of formaldehyde |
| C=N.O=C=C(O)CO | +48.3 | 58.6 |  |
| C=O.NCC=O.[C-]#[O+] | +26.2 | 70.7 |  |
| N/C=C(/O)C(=O)CO | -2.1 | 72.8 | [1,3] hydrogen shift |
| C=N.O=CCO.[C-]#[O+] | +28.8 | 74.9 |  |